Loss of hydrogen cyanide, calculated (electronic energies, gas phase; products apart; closed-shell steps only; machine-learned potential)

reaction energy in kJ/mol
C=N/C(=N/N)C(=O)Br | C#N.NN=C=C(O)Br | +182 ± 2
N#CN1C=CNC=C1 | C#N.c1cnccn1 | -58 ± 3
C=NO/C(=C\C)CCSCO | C#N.CCC(=O)CCSCO | -160 ± 3
C=NC(C)N=S | C#N.C/C=N/S | -61 ± 9
COC(C)(CN)CC=N | C#N.COC(C)(C)CN | +37 ± 3
N=CC1COCCO1 | C#N.C1COCCO1 | +44 ± 2
CC(CF)CC=N | C#N.CC(C)CF | +36 ± 2
C=NP(CC(C)C)#[N+][O-] | C#N.CC(C)C/P=N/O | -14 ± 9
C=C=C(CCC)ON=C | C#N.C=CC(=O)CCC | -229 ± 3
C=C(CCl)/N=C\F | C#N.C=C(F)CCl | +48 ± 2